Calculated barriers (electronic energies, gas phase)

# O=CC1=C(O)CCP1
- O=C1CCP/C1=C/O: barrier 3.3 ± 0.6 kcal/mol
- O/C=C1\P2CCC12O: barrier 56.2 ± 0.6 kcal/mol
- O=C[C@H]1P2CC[C@]12O: barrier 63.9 ± 2.1 kcal/mol
- O=C1CCP=C1CO: barrier 82.6 ± 2.1 kcal/mol
- O=CC1=PCCC1O: barrier 96.2 ± 2.1 kcal/mol


# C/C=C(\S)C#CCP
- CCC(S)=C=C1CP1: barrier 47.5 ± 0.6 kcal/mol
- CCC(S)=C=C=CP: barrier 67.9 ± 0.6 kcal/mol